Computed reactions, easiest found (electronic energies, gas phase; reactants and products apart; closed-shell steps only; from a machine-learned potential)

product, barrier, reaction energy (kcal/mol)

Reactions of C=NC1NN1.S=C1NSSS1
C(NC1NN1)SC1=NSSS1	3.0 ± 0.8	-24.1 ± 0.8  (addition)

* * *

Reactions of COC[C@@H](Cl)[C@@H](C)CC=O
C/C=C(/Cl)COC.C=CO	64.0 ± 0.7	33.4 ± 0.7
C=CC(Cl)COC.C=CO	64.1 ± 0.7	34.0 ± 0.7
COC[C@@H](Cl)[C@@H](C)/C=C/O	70.9 ± 0.7	8.0 ± 0.7  ([1,3] hydrogen shift)
C=C(C)C(Cl)COC.C=O	74.3 ± 0.7	30.7 ± 0.7  (loss of formaldehyde)
C=O.C[C@@H](Cl)[C@@H](C)CC=O	90.9 ± 2.1	7.3 ± 0.7  (loss of formaldehyde)
CO.C[C@H]1CC(=O)C[C@H]1Cl	92.0 ± 2.1	-8.0 ± 0.7  (loss of methanol)
CO[C@@H](Cl)C[C@@H](C)CC=O	111.6 ± 0.8	-4.9 ± 0.7

* * *

Reactions of C=c1onc/c1=C/C.O=C=C=CNO
C[C@@H]1C(=C=O)[C@@H](NO)Cc2oncc21	8.8 ± 1.0	-58.1 ± 1.0  ([4+2] cycloaddition)

* * *

Reactions of ON1C=CC1
C=C/C=N/O	18.1 ± 0.4	-27.8 ± 0.3  (ring opening)
OC1C=NC1	50.7 ± 2.0	-36.9 ± 0.3  ([1,3] shift of a group)
C1=CN=C1.O	53.8 ± 2.0	9.7 ± 0.4  (loss of water)
[O-][N+]1=CCC1	66.2 ± 0.4	-11.3 ± 0.4  ([1,4] hydrogen shift)

* * *

Reactions of C1C2[NH+]3N[B-]123.CC(C)(C)C
CC1NNB1CC(C)(C)C	5.9 ± 0.7	-79.7 ± 0.7

* * *

Reactions of CO[N-]C1=CC[NH+]=C1
C=C/C(C=N)=N/OC	19.1 ± 2.1	-23.8 ± 2.1  (ring opening)
CC1NCC=C1N=O	59.4 ± 2.1	-25.4 ± 2.1  ([1,4] shift of a group)

* * *

Reactions of C#C/N=C(/C)CO
C=C=N/C(C)=C/O	47.3 ± 0.5	-12.9 ± 0.5  ([1,5] hydrogen shift)
C=C1N=C(C)CO1	50.2 ± 0.6	-38.6 ± 0.5
C=C=N/C(C)=C\O	51.8 ± 0.5	-16.8 ± 0.5  ([1,5] hydrogen shift)
C=C=NC1(C)CO1	57.5 ± 0.5	0.1 ± 0.5
C#CNC1(C)CO1	66.0 ± 0.5	14.3 ± 0.5
C#CNC(=C)CO	68.5 ± 0.5	3.9 ± 0.5  ([1,3] hydrogen shift)

* * *

Reactions of C[C@@H]1C[C@@](Cl)(CN)CN1
CC1C=C(CN)CN1.Cl	44.0 ± 0.6	20.9 ± 0.6  (loss of hydrogen chloride)
CC1CC(CN)=CN1.Cl	48.7 ± 0.7	17.6 ± 0.6  (loss of hydrogen chloride)
C=CCC(Cl)(CN)CN	73.0 ± 0.7	13.5 ± 0.6
C.NCC1(Cl)CC=NC1	85.4 ± 2.1	13.8 ± 0.6  (loss of methane)
C=N.C[C@@H]1C[C@H](Cl)CN1	108.0 ± 0.7	27.2 ± 0.6
C=N[C@H](C)C[C@@H](Cl)CN	108.1 ± 0.7	13.7 ± 0.6

* * *

Reactions of C=C(C=N)C(C)OCSNN
C=C(C=N)C(C)OCS.N=N	45.5 ± 0.8	15.5 ± 0.8
C/C=C(/C)C=N.NNSC=O	45.9 ± 0.8	-2.7 ± 0.8

* * *

Reactions of FC1=C(Cl)NC1.NC1=C(CO)N1
NC1=N[C@@]1(CO)[C@@]1(F)CN[C@@H]1Cl	11.5 ± 0.8	-76.0 ± 0.8  (addition)

* * *

Reactions of CNC(Cl)C(=O)SF
C/N=C\C(=O)SF.Cl	33.0 ± 0.6	20.0 ± 0.6  (loss of hydrogen chloride)
CN/C(Cl)=C(/O)SF	72.4 ± 0.6	14.6 ± 0.6  ([1,3] hydrogen shift)
C=N.O/C(=C\Cl)SF	74.3 ± 0.6	41.4 ± 0.6

* * *

Reactions of N=C(CN)ON.NN1CCC1F
NC[C@@](N)(NN1CC[C@H]1F)ON	45.7 ± 0.8	-13.1 ± 0.8  (addition)
N=C(CN)N(N)CCC(F)ON	71.9 ± 0.8	-25.5 ± 0.8